Easiest reactions found, calculated (electronic energies, gas phase; reactants and products apart; closed-shell steps only)

{"reactant": "C=C1NN2CC12.FC(S)OCS", "reactions_kcal_mol": [{"product": "F[C@@H](S)OCSC[C@H]1NN2C[C@H]12", "barrier": 64, "reaction_energy": -20, "error": 1, "type": "addition"}]}
{"reactant": "NC(=O)N1N=CS1", "reactions_kcal_mol": [{"product": "NC(=O)/N=N/C=S", "barrier": 28, "reaction_energy": 4, "error": 2, "type": "ring opening"}, {"product": "NC(=O)/N=N\\C=S", "barrier": 35, "reaction_energy": 6, "error": 2, "type": "ring opening"}, {"product": "N=C(O)N1N=CS1", "barrier": 51, "reaction_energy": 16, "error": 1, "type": "[1,3] hydrogen shift"}]}
{"reactant": "CCN1C=NC(C)CC1", "reactions_kcal_mol": [{"product": "C/C=N/C=N/CC.C=C", "barrier": 59, "reaction_energy": 41, "error": 1, "type": "retro-[4+2] cycloaddition"}, {"product": "C/C=N\\C=N\\CC.C=C", "barrier": 64, "reaction_energy": 43, "error": 1, "type": "retro-[4+2] cycloaddition"}, {"product": "C=C.CC1CCN=CN1", "barrier": 69, "reaction_energy": 22, "error": 1, "type": "loss of ethylene"}, {"product": "C=C.CC1CCNC=N1", "barrier": 80, "reaction_energy": 22, "error": 1, "type": "loss of ethylene"}, {"product": "C=CC(C)N/C=N/CC", "barrier": 91, "reaction_energy": 16, "error": 1}]}